Calculated reaction path (gas phase, no zero-point energy; ±0.02 eV)

CC1NC=C1CC=O → C/C=C(/C=N)CC=O (ring opening)

17
reactant, positions in Å
C -1.36 -0.68 1.31
C -0.87 0.47 0.48
N -1.84 0.91 -0.60
C -0.78 0.66 -1.53
C 0.10 0.17 -0.65
C 1.38 -0.57 -0.71
C 2.43 -0.07 0.24
O 2.25 0.77 1.09
H -0.55 -1.05 1.95
H -1.70 -1.49 0.67
H -2.19 -0.37 1.95
H -0.55 1.32 1.09
H -2.14 1.87 -0.53
H -0.83 0.80 -2.60
H 1.80 -0.55 -1.72
H 1.25 -1.63 -0.47
H 3.42 -0.55 0.14

17
transition state, 1.20 eV above the reactant
C -0.99 -0.53 1.64
C -0.75 0.48 0.57
N -2.00 1.00 -0.96
C -0.79 0.86 -1.55
C 0.01 0.23 -0.62
C 1.17 -0.68 -0.78
C 2.29 -0.47 0.19
O 2.22 0.21 1.19
H -0.13 -0.53 2.32
H -1.11 -1.53 1.24
H -1.87 -0.27 2.23
H -0.86 1.51 0.87
H -2.47 1.88 -1.21
H -0.55 1.24 -2.54
H 1.57 -0.61 -1.80
H 0.88 -1.74 -0.67
H 3.22 -1.02 -0.03

17
product, -0.67 eV relative to the reactant
C -0.67 -0.78 1.96
C -0.95 0.16 0.84
N -1.67 2.02 -1.19
C -0.69 1.22 -1.34
C -0.35 0.17 -0.36
C 0.72 -0.80 -0.76
C 2.11 -0.44 -0.27
O 2.36 0.48 0.46
H -0.18 -0.25 2.78
H -0.02 -1.61 1.67
H -1.60 -1.19 2.36
H -1.69 0.93 1.02
H -1.72 2.66 -1.97
H -0.03 1.26 -2.22
H 0.79 -0.89 -1.85
H 0.52 -1.81 -0.40
H 2.91 -1.12 -0.62

Changing bonds at start, saddle and product (Å; atoms numbered as listed): C2–N3 1.51, 2.05, 2.85